Calculated start, saddle point and product (gas phase, electronic energies; from a machine-learned potential, ±1.3 kcal/mol)

BC1(C(C)C)COOO1 → CC(C)C1([O+]=O)[BH2-]OC1 ([1,4] shift of a group)

20
reactant, positions in Å
B 1.7 0.9 0.1
C 0.7 -0.3 0.2
C -0.8 0.0 0.2
C -1.2 0.9 1.4
C -1.2 0.8 -1.1
C 1.1 -1.3 -1.0
O 1.5 -2.4 -0.3
O 0.7 -2.4 0.9
O 1.0 -1.1 1.4
H 2.7 0.9 0.7
H 1.5 1.8 -0.7
H -1.3 -0.9 0.2
H -2.3 1.0 1.4
H -0.7 1.8 1.4
H -0.9 0.3 2.3
H -0.8 1.8 -1.1
H -0.9 0.3 -2.0
H -2.3 0.9 -1.1
H 0.3 -1.4 -1.6
H 2.0 -0.9 -1.5

20
transition state, 24 kcal/mol above the reactant
B 1.7 0.7 0.4
C 0.7 -0.4 0.2
C -0.8 0.1 0.1
C -1.1 1.0 1.3
C -1.1 0.8 -1.2
C 1.0 -1.3 -1.0
O 2.2 -2.0 -0.9
O 0.4 -2.5 1.1
O 0.7 -1.3 1.4
H 2.2 0.9 1.5
H 1.9 1.5 -0.4
H -1.4 -0.8 0.2
H -2.2 1.2 1.3
H -0.6 1.9 1.3
H -0.9 0.5 2.2
H -0.5 1.7 -1.3
H -0.9 0.1 -2.1
H -2.1 1.1 -1.2
H 0.2 -1.9 -1.3
H 1.2 -0.6 -1.9

20
product, +6 kcal/mol relative to the reactant
B 1.8 0.1 0.0
C 0.4 -0.6 0.2
C -0.9 0.1 0.0
C -1.2 1.0 1.3
C -0.9 1.0 -1.2
C 1.0 -1.4 -1.0
O 2.2 -0.6 -1.1
O -0.4 -2.4 1.3
O 0.4 -1.4 1.4
H 2.7 0.3 0.9
H 2.1 1.4 0.0
H -1.7 -0.6 -0.1
H -2.2 1.5 1.2
H -0.4 1.7 1.4
H -1.3 0.4 2.2
H -0.1 1.8 -1.1
H -0.7 0.5 -2.1
H -1.9 1.5 -1.3
H 1.2 -2.4 -0.7
H 0.4 -1.4 -1.9

Changing bonds at start, saddle and product (Å; atoms numbered as listed): O7–O8 1.44, 2.80, 3.97; B1–O7 3.36, 3.07, 1.40


C=N[SiH2]/C(C)=N/C → C=N/[SiH]=C(\C)NC ([1,3] hydrogen shift)

17
reactant, positions in Å
C -2.2 -1.8 1.9
N -2.0 -1.1 0.9
Si -1.2 0.5 1.0
C 0.2 0.4 -0.2
C 0.1 -0.1 -1.6
N 1.3 0.9 0.3
C 2.5 1.0 -0.6
H -1.8 -1.5 2.9
H -2.6 -2.8 1.8
H -2.2 1.5 0.5
H -0.8 0.8 2.3
H 0.9 -0.8 -1.9
H 0.1 0.7 -2.4
H -0.9 -0.6 -1.8
H 2.2 1.5 -1.6
H 2.8 -0.0 -0.8
H 3.3 1.5 -0.1

17
transition state, 50 kcal/mol above the reactant
C -2.5 -1.7 2.1
N -2.1 -1.2 1.0
Si -1.2 0.4 1.0
C 0.1 0.2 -0.4
C 0.1 -0.2 -1.8
N 1.1 0.7 0.2
C 2.4 1.0 -0.4
H -2.3 -1.3 3.1
H -3.0 -2.7 2.0
H -2.2 1.3 0.4
H 0.5 0.9 1.4
H 1.1 -0.6 -2.1
H 0.0 0.7 -2.4
H -0.7 -0.8 -2.0
H 2.3 1.7 -1.2
H 2.9 0.1 -0.7
H 3.1 1.5 0.4

17
product, +22 kcal/mol relative to the reactant
C -3.3 -1.2 1.2
N -2.2 -1.2 0.7
Si -0.8 -0.4 1.3
C 0.2 0.2 -0.1
C 0.4 -0.7 -1.3
N 1.1 1.2 -0.0
C 2.4 1.2 -0.5
H -3.6 -0.7 2.1
H -4.1 -1.9 0.8
H -1.2 0.8 2.1
H 0.9 1.8 0.8
H 1.4 -1.2 -1.3
H 0.3 -0.2 -2.2
H -0.3 -1.5 -1.3
H 2.4 1.0 -1.6
H 3.1 0.5 0.0
H 2.8 2.2 -0.4

Bond lengths, start to saddle to product (Å; atoms in order): Si3–H11 1.48, 1.85, 2.83; N6–H11 2.94, 1.31, 1.01